Computed reactions, easiest found (gas phase, electronic energies; machine-learned potential, ±3 kJ/mol)

Start: CCC1=C(C)OC1(N)CO

| product | barrier (kJ/mol) | reaction energy (kJ/mol) | kind |
|---|---|---|---|
| CC/C(C(C)=O)=C(\N)CO | 61 | -90 | ring opening |
| CCC(/C(N)=C/O)=C(\C)O | 341 | -47 |  |